Calculated start, saddle point and product (gas phase, electronic energies; from a machine-learned potential, ±0.6 kcal/mol)

FC/P(=C\[S-])=[O+]\C1CC1 → C=CC/[O+]=P(=C\[S-])\CF

Start (Å)
F 0.3 -1.4 2.0
C 1.1 -2.0 1.0
P 0.7 -1.5 -0.8
C -1.2 -1.7 -0.7
S -1.9 -3.1 -0.3
O 0.9 0.1 -0.8
C 0.2 1.0 0.0
C -0.9 1.8 -0.6
C 0.4 2.4 -0.3
H 0.9 -3.1 1.0
H 2.1 -1.8 1.1
H -1.7 -0.8 -1.1
H 0.1 0.7 1.1
H -1.1 1.5 -1.6
H -1.8 2.0 0.0
H 0.4 3.1 0.5
H 1.0 2.7 -1.1

Saddle point (Å), 64.2 kcal/mol above the start
F -0.1 -1.1 1.8
C 0.8 -1.9 1.1
P 0.7 -1.6 -0.7
C -1.1 -2.0 -0.9
S -1.9 -3.3 -0.3
O 0.7 -0.0 -1.0
C 0.1 1.5 0.1
C -1.1 1.5 -0.5
C 1.0 2.5 -0.2
H 0.5 -2.9 1.3
H 1.8 -1.7 1.4
H -1.6 -1.3 -1.6
H 0.2 1.0 1.1
H -1.3 2.1 -1.4
H -2.0 1.1 -0.0
H 1.7 2.9 0.5
H 0.8 3.1 -1.2

Product (Å), -5.9 kcal/mol from the start
F -0.4 -1.0 1.6
C 0.4 -1.9 0.9
P 0.2 -1.7 -0.9
C -1.6 -1.9 -1.1
S -2.5 -3.1 -0.4
O 0.5 -0.2 -1.2
C 0.7 1.6 0.4
C -0.2 0.9 -0.6
C 1.0 2.9 0.2
H 0.1 -2.9 1.1
H 1.4 -1.7 1.2
H -2.1 -1.2 -1.8
H 1.0 1.0 1.2
H -0.5 1.6 -1.4
H -1.1 0.6 -0.1
H 1.7 3.4 1.0
H 0.7 3.5 -0.6

Bond lengths, start to saddle to product (Å; atoms in order): O6–C7 1.42, 1.92, 2.41; C8–C9 1.51, 2.34, 2.48; O6–C8 2.49, 2.47, 1.45


C=NC(N)OCF → C=NC=N.C=O.F

Start (Å)
C 1.6 -0.7 -1.4
N 1.4 0.4 -0.9
C 0.3 0.6 0.0
N -0.4 1.8 -0.4
O -0.5 -0.6 0.1
C -1.0 -0.8 1.3
F -2.0 0.1 1.7
H 1.0 -1.6 -1.2
H 2.5 -0.8 -2.1
H 0.7 0.8 1.0
H -1.3 1.8 0.1
H -0.6 1.7 -1.4
H -0.2 -0.8 2.1
H -1.5 -1.8 1.3

Saddle point (Å), 29.2 kcal/mol above the start
C 1.8 -0.5 -1.5
N 1.6 0.7 -1.0
C 0.6 0.9 -0.1
N -0.5 1.5 -0.4
O -0.4 -1.1 0.2
C -1.0 -1.1 1.3
F -1.9 0.5 1.5
H 1.2 -1.3 -1.3
H 2.6 -0.6 -2.2
H 0.8 0.7 1.0
H -1.3 1.4 0.4
H -0.7 1.6 -1.3
H -0.5 -0.9 2.3
H -2.0 -1.6 1.4

Product (Å), +9.7 kcal/mol from the start
C 1.7 -0.2 -1.7
N 1.7 0.8 -1.1
C 0.7 1.1 -0.1
N -0.4 1.5 -0.4
O -0.1 -1.7 0.6
C -1.0 -1.6 1.5
F -2.0 1.0 1.6
H 1.0 -1.0 -1.6
H 2.5 -0.4 -2.5
H 1.1 1.0 0.9
H -1.5 1.3 0.9
H -0.6 1.5 -1.3
H -0.8 -1.2 2.5
H -2.0 -1.8 1.3

Changing bonds at start, saddle and product (Å; atoms numbered as listed): C3–O5 1.45, 2.22, 2.97; N4–H11 1.01, 1.05, 1.63; C6–F7 1.39, 1.78, 2.78; F7–H11 2.42, 1.54, 0.96